Easiest calculated reactions found for CN=C=O, by partner (electronic energies, gas phase; relative to the pair in contact; products in contact; closed-shell steps only; from a machine-learned potential, ±0.5 kcal/mol)

| partner | products | barrier (kcal/mol) | reaction energy (kcal/mol) |
|---|---|---|---|
| methoxide | COC.N#C[O-] | 12.5 | -30.6 |
| fluoride | CF.N#C[O-] | 12.8 | -15.8 |
| ammonium | CNC([NH3+])=O | 17.2 | 0.8 |
| nitronium | C=NC#[O+].O=[NH+][O-] | 21.3 | -14.1 |
| nitrite | C/N=C(\[O-])ON=O | 21.4 | 5.1 |
| methoxymethyl cation | C=O.CN=C=[O+]C | 23.7 | 10.9 |
| chloride | CCl.N#C[O-] | 25.3 | 10.8 |
| bromide | CBr.N#C[O-] | 27.8 | 17.5 |
| dihydrogen phosphate | COP(=O)(O)O.N#C[O-] | 31.6 | 0.7 |
| acetylium | C=NC(=O)C(C)=[OH+] | 63.3 | 16.4 |